Isomers by computed energy, kcal/mol (gas phase, electronic energies; best shapes found; machine-learned potential, ±0.6 kcal/mol)

isomer,energy
CC1=CC[C@H]2N[C@@]12C,0.0
CC1=CN[C@H]2C[C@@]12C,1.8
CC1=C(C)[C@@H]2C[C@H]1N2,21.1

---

isomer,energy
O=c1ccoc(CF)c1,0.0
OC1=C/C(=C\F)OC=C1,19.6
OC1=C/C(=C/F)OC=C1,20.0
O=C=C1C=C(CF)OC1,25.1
OC1=C=COC(CF)=C1,45.1
O=C1[C@H]2CO/C(=C/F)[C@@H]12,46.4

---

isomer,energy
C=CC(=N)C(=C)NC=O,0.0
C=C=C1NOCN=C1C,56.3
C=C1CC2=C1NOCN2,65.9
C=C=C1NOCNC1=C,68.5

---

isomer,energy
C/C=C1\C[C@H](C)S[C@H]1[C@H](C)S,0.0
C/C=C1\C[C@@H](C)S[C@H]1[C@H](C)S,0.0
CC/C(=C/C(C)S)CCC=S,21.2
C=CS[C@H](C(=C)CC)[C@H](C)S,24.0